Calculated relative energies of isomers, kJ/mol (gas phase, electronic energies; best shapes found; from a machine-learned potential, ±2 kJ/mol)

BCN(C)CC(=O)NC < CN1C[BH-]2[NH+](C)C2(O)C1 < BCN(C)C/C(O)=N\C
0, 2, 66

---

CB1ON=C1F < FC1=NOCB1 < FC1=N[O+]2C[BH-]12
0, 78, 167